Loss of hydrogen bromide: 6 computed examples (electronic energies, gas phase; products apart; closed-shell steps only; from a machine-learned potential)

barrier, reaction energy in kcal/mol
C=C(F)[C@]1(Br)CC[C@H](C)O1 → Br.C=C(F)C1=CCC(C)O1: 28.8 ± 0.7, 17.7 ± 0.7
C[C@]1(Br)NC[C@@H]2C(=O)[C@@]21F → Br.CC1=NC[C@@H]2C(=O)[C@]12F: 19.4 ± 0.7, 14.9 ± 0.7
C[C@H]1[C@H](Br)CCOC1(Cl)Cl → Br.CC1C=CCOC1(Cl)Cl: 59.7 ± 0.7, 22.2 ± 0.7
CC1=NNCC1(C)Br → Br.Cc1c[nH]nc1C: 25.9 ± 0.6, -5.3 ± 0.6
O[C@]1(CBr)CCC[C@H]1Cl → Br.O=C1CCCC(Cl)C1: 60.4 ± 0.7, 5.2 ± 0.7
C=C1CCCC(Br)[SiH2]1 → Br.C=C1CCCC=[SiH]1: 68.5 ± 2.1, 39.5 ± 0.6